[R]COC(=O)OC (loss of carbon dioxide): calculated barriers for 6 substituents R (electronic energies, gas phase; products apart; closed-shell steps only; lowest routes found; from a machine-learned potential, ±0.5 kcal/mol)

R = trifluoromethoxy: COC(=O)OCOC(F)(F)F → COCOC(F)(F)F.O=C=O

barrier, reaction energy (kcal/mol)
- fluoromethyl  72  0
- dimethylamino  72  1
- amino  73  1
- methoxy  73  -3
- propargyl  73  -1
- trifluoromethoxy  74  -3